[1,3] shift of a group, calculated (gas phase, electronic energies; closed-shell steps only; from a machine-learned potential)

barrier, reaction energy in kcal/mol
OB(O)COCc1cccs1 → C=C1SC=CC1OCB(O)O: 69 ± 2, +18 ± 1
CCOCC#CO → C=C=C(O)OCC: 58 ± 1, -13 ± 1
CSC1=C(Br)OCC1C → CS[C@]1(C(=O)Br)C[C@@H]1C: 49 ± 1, -5 ± 1
C/C=C1/C(F)N1C → CC(F)C1=CN1C: 76 ± 1, +31 ± 1
O=NC1=C2C[Si]21N=O → O=NC1=[Si]2CC12N=O: 8 ± 2, -12 ± 2
C[C@H]1C=N[C@@H](C#N)O1 → C/C=C/N1OC1C#N: 83 ± 2, +58 ± 1
BC1CCCC1=O → BOC1=CCCC1: 6 ± 1, -20 ± 1
C/C=C1/CPSC(C)=N1 → C=C1N=C(C)SPC1C: 60 ± 2, +2 ± 1
CC1(ON=S)CCC1 → CC1(SN=O)CCC1: 41 ± 1, -7 ± 1
C=CC(C)O[SiH3] → C/C=C/CO[SiH3]: 65 ± 1, +1 ± 1